Calculated reactions, lowest barriers found (gas phase, no zero-point energy; reactants and products apart; machine-learned potential)

reaction, barrier, reaction energy (kcal/mol)
CC1N=CN1SCCCl >> C/C=N/C=N/SCCCl  19 ± 1  -12 ± 1
CC1N=CN1SCCCl >> C#N.C/C=N\SCCCl  48 ± 2  -3 ± 1
CC1N=CN1SCCCl >> CC1N=CN1.S=CCCl  58 ± 1  +18 ± 1
CC1N=CN1SCCCl >> C=CCl.CC1N=CN1S  63 ± 1  +27 ± 1
CC1N=CN1SCCCl >> C=CSN1C=NC1C.Cl  63 ± 1  +19 ± 1
CC1=CNN1O.N=C1C=NSN=C1 >> CC1(C2(N)C=NSN=C2)C=NN1O  26 ± 1  -22 ± 1
C=C/C(=C\C(C)C)CN >> C/C=C(\C=C(C)C)CN  39 ± 1  -3 ± 1
C=C/C(=C\C(C)C)CN >> CC(C)C1CC=C1CN  47 ± 1  +8 ± 1
C=C/C(=C\C(C)C)CN >> CC1CCC=C(CN)C1  84 ± 2  -21 ± 1